Calculated start, saddle point and product (gas phase, electronic energies; ±3 kJ/mol)

CC(C)/C(CBr)=C(\N)CO → CC(C)C(CBr)C(=[NH2+])C[O-] ([1,4] hydrogen shift)

Reactant (Å):
C 0.304 -2.319 -0.097
C 0.995 -0.996 0.239
C 1.249 -0.842 1.739
C 0.312 0.218 -0.365
C 1.173 1.057 -1.231
Br 1.442 0.223 -3.009
C -0.964 0.585 -0.132
N -1.791 0.007 0.840
C -1.625 1.770 -0.781
O -1.471 2.963 -0.022
H 0.175 -2.419 -1.173
H -0.678 -2.418 0.366
H 0.910 -3.154 0.257
H 1.976 -1.048 -0.242
H 1.813 -1.694 2.119
H 0.321 -0.776 2.309
H 1.818 0.064 1.945
H 0.786 2.046 -1.437
H 2.182 1.137 -0.838
H -2.756 -0.076 0.555
H -1.458 -0.852 1.240
H -1.210 1.971 -1.763
H -2.689 1.545 -0.918
H -1.677 2.748 0.891

Transition state (Å), 198 kJ/mol above it:
C 0.887 -2.048 0.163
C 1.030 -0.590 0.620
C 0.661 -0.472 2.097
C 0.298 0.473 -0.195
C 0.986 0.981 -1.438
Br 0.888 -0.255 -2.985
C -1.131 0.421 -0.362
N -1.891 -0.634 -0.312
C -1.732 1.822 -0.449
O -0.829 2.698 0.041
H 0.951 -2.155 -0.918
H -0.054 -2.485 0.512
H 1.673 -2.654 0.610
H 2.088 -0.332 0.524
H 1.224 -1.189 2.694
H -0.401 -0.678 2.250
H 0.863 0.530 2.472
H 0.537 1.901 -1.789
H 2.048 1.116 -1.264
H -2.894 -0.524 -0.279
H -1.508 -1.565 -0.343
H -1.970 1.968 -1.526
H -2.712 1.779 0.070
H 0.125 1.631 0.301

Product (Å), at 178 kJ/mol:
C 0.958 -2.002 0.146
C 1.039 -0.575 0.695
C 0.584 -0.548 2.153
C 0.340 0.543 -0.091
C 0.975 0.968 -1.416
Br 0.611 -0.217 -2.933
C -1.120 0.509 -0.302
N -1.817 -0.585 -0.342
C -1.776 1.869 -0.533
O -1.011 2.897 -0.257
H 1.098 -2.051 -0.930
H 0.011 -2.487 0.404
H 1.728 -2.610 0.617
H 2.095 -0.290 0.674
H 1.133 -1.285 2.738
H -0.477 -0.785 2.237
H 0.744 0.433 2.599
H 0.579 1.942 -1.690
H 2.056 0.995 -1.319
H -2.814 -0.522 -0.493
H -1.389 -1.496 -0.320
H -2.070 1.750 -1.618
H -2.759 1.790 0.005
H 0.420 1.493 0.471

Changing bonds at start, saddle and product (Å; atoms numbered as listed): O10–H24 0.96, 1.46, 2.13; C4–H24 3.45, 1.27, 1.11